Calculated reactions, lowest barriers found (electronic energies, gas phase; reactants and products apart; closed-shell steps only; from a machine-learned potential)

FNC1(F)CS1.O=C=C(Cl)C=S
* O=C(/C(Cl)=C\S)N(F)C1(F)CS1, Ea = 0.0 ± 0.8 kcal/mol, ΔE = -27.0 ± 0.8 kcal/mol  (addition)
* O=C1S[C@](F)(NF)C[C@@]1(Cl)C=S, Ea = 35.0 ± 2.2 kcal/mol, ΔE = -50.5 ± 0.8 kcal/mol
CO/N=C/C(=C=O)SC
* C=S.CONC=C=C=O, Ea = 55.5 ± 0.6 kcal/mol, ΔE = 46.9 ± 0.6 kcal/mol
* CON(C)/C=C(\[S-])C#[O+], Ea = 65.6 ± 0.7 kcal/mol, ΔE = 19.5 ± 0.6 kcal/mol  ([1,4] shift of a group)
C=C=NC(C)C.NC1C=CC1
* CC(C)/N=C\C[C@H]1C=C[C@H]1N, Ea = 41.9 ± 0.8 kcal/mol, ΔE = -26.9 ± 0.8 kcal/mol  (addition)
C/C=C1/SCP2CC12C
* C=CC1=C(C)P(C)CS1, Ea = 75.2 ± 0.7 kcal/mol, ΔE = -5.4 ± 0.6 kcal/mol
* CC[C@]12SCP3[C@H]1[C@@]32C, Ea = 86.7 ± 2.1 kcal/mol, ΔE = 12.4 ± 0.6 kcal/mol